Addition: 25 computed examples (electronic energies, gas phase; relative to separate molecules; closed-shell steps only; from a machine-learned potential)

(barrier, reaction energy; eV)
- C#CC(Br)=C=C.CC(=N)C(C)Cl → C=C=C(Br)/C=C/NC(=C)C(C)Cl: 1.73 ± 0.04, -1.51 ± 0.04
- C1=CSNO1.N=CCC(F)F → FC(F)/C=C/NC1CSNO1: 1.56 ± 0.03, -1.01 ± 0.03
- C=COC=C=S.S=C1CCNN1 → S=C=COCCSC1=NNCC1: 1.34 ± 0.04, -0.93 ± 0.04
- CC(=N)CCl.O=c1cc[nH]o1 → C=C(CCl)NC1(O)C=CNO1: 2.02 ± 0.04, 0.52 ± 0.03
- O=CC=C1CC1.P[C@@H]1C[C@@H]2O[C@H]12 → P[C@@H]1C[C@@H]2O[C@]12O/C=C\C1CC1: 2.50 ± 0.04, -0.86 ± 0.04
- B=CC#C.CCCCF → B=CC(=C)C(CC)CF: 3.37 ± 0.09, -1.72 ± 0.03
- F/C(Cl)=C(\S)Cl.N=CCN=C=O → N=CCNC(=O)C(F)(Cl)C(=S)Cl: 1.06 ± 0.04, -0.83 ± 0.04
- CC1=NCNS1.OC1CC=N1 → C[C@@]1([C@@H]2CC(O)=N2)NCNS1: 1.84 ± 0.03, -1.13 ± 0.03
- C=COCON.CC(F)OC#N → C=COCONC(=N)OC(C)F: 1.80 ± 0.04, -1.27 ± 0.04
- C/C(N)=C(\N)O.C=CC1(Br)CO1 → C=C(N)[C@@](N)(O)CC[C@@]1(Br)CO1: 1.29 ± 0.04, -1.08 ± 0.04
- CC1=NCC=N1.F/C(Br)=C\C=S → FC(Br)/C=C\SCC1=NCC=N1: 2.22 ± 0.09, -0.86 ± 0.04
- CP1C=CC1S.[SiH3]/C=C1\CN1 → CP1[C@@H](S)C[C@H]1[C@@H]([SiH3])C1=CN1: 2.06 ± 0.03, 0.25 ± 0.03
- N=C=C1CC1Cl.O=C=CC(=S)Cl → N#C[C@@]1(C(=O)CC(=S)Cl)C[C@@H]1Cl: 0.90 ± 0.04, -2.36 ± 0.04
- C=COC=O.COC(=O)CF → CO/C(=C/F)OC(C)OC=O: 1.95 ± 0.03, 0.16 ± 0.03
- C=CONC.CNSC(=N)N → CNOC(C)N(C)SC(=N)N: 2.34 ± 0.03, -1.04 ± 0.03
- Cc1nccn1C.SC[SiH2]Cl → C[C@@H]1N=C[C@@H]([C@H](S)[SiH2]Cl)N1C: 2.71 ± 0.03, 0.41 ± 0.03
- CC(=N)CCl.O=c1cc[nH]o1 → C[C@@H](CCl)N[C@@H]1C=NOC1=O: 1.92 ± 0.03, -0.52 ± 0.03
- C=NC(=N)OC.O=C=C1CCO1 → C=N/C(=[NH+]\C([O-])=C1\CCO1)OC: 0.08 ± 0.04, -0.06 ± 0.04
- CCC(C)(C)N.N#CC(N)C#N → CCC(C)(C)NC(=N)C(N)C#N: 1.94 ± 0.04, -0.99 ± 0.04
- N=C/C(S)=C\O.SC1=NCCS1 → N=C[C@@H](S)[C@@H](O)N1CCSC1=S: 1.52 ± 0.04, -0.83 ± 0.04
- CC(O)=C=CF.N#C/C(Br)=C/O → C[C@@](O)(/C=C/F)[C@@](Br)(C#N)C=O: 0.78 ± 0.04, -1.57 ± 0.04
- NC1=CN1S.O=C=C=NCS → NC1=C[N+]1(S)C([O-])=C=NCS: -0.23 ± 0.03, -0.53 ± 0.03
- C=COC=O.CB(N)C(=N)O → C=COC(O)NC(=O)B(C)N: 1.22 ± 0.03, -0.60 ± 0.03
- CC/C=C/F.PC1C=CN1 → CC[C@@H](CF)[C@@H]1C=C(P)N1: 1.46 ± 0.03, -1.25 ± 0.03
- B=CC#C.CCCCF → C=C=CBCCCCF: 1.14 ± 0.03, -2.27 ± 0.03